Easiest reactions found, calculated (gas phase, electronic energies; products apart; from a machine-learned potential, ±0.6 kcal/mol)

Start: CBC(C)COCF

| product | reaction energy (kcal/mol) | barrier (kcal/mol) | kind |
|---|---|---|---|
| C=CC.CBOCF | -18 | 21 | loss of propene |
| COCC(C)B(C)F | -48 | 24 |  |
| CBC(F)OCCC | 3 | 56 |  |
| C=C(C)BC.OCF | 14 | 58 |  |